Addition, calculated (electronic energies, gas phase; relative to separate molecules; ±0.6 kcal/mol)

barrier, reaction energy in kcal/mol
- C=NC[SiH3].CN → CNCNC[SiH3]: 41.6, -14.3
- C=NCCC(C)=O.Cl → CC(=O)CCNCCl: 6.5, -17.0
- C/N=C/CC#N.O=CO → C=NC(CC#N)OCO: 50.2, 8.6
- C/N=C/F.C=CC(=C)C → C=N[C@@H](F)[C@H](C)C(=C)C: 36.5, -19.0
- C/N=C/C(N)=O.c1c[nH]cn1 → C=N[C@@H](C(N)=O)[C@@H]1CN=CN1: 38.2, -1.1
- C=NCOC(F)(F)F.Cl → FC(F)(F)OCNCCl: 16.4, -17.3